Computed reactant, transition state and product (gas phase, electronic energies; machine-learned potential, ±0.6 kcal/mol)

CSB([C@H](C)O)[C@@H](C)O → CSB(CCO)C(C)O

Start (Å)
C 2.282 -1.750 0.505
S 0.491 -1.875 0.260
B -0.129 -0.213 0.359
C 0.802 1.058 0.505
C 1.363 1.483 -0.856
O 0.140 2.154 1.141
C -1.710 -0.041 0.292
C -2.507 -1.164 -0.348
O -2.074 1.231 -0.300
H 2.664 -2.766 0.550
H 2.506 -1.241 1.437
H 2.752 -1.228 -0.324
H 1.650 0.833 1.157
H 1.955 0.691 -1.314
H 1.991 2.364 -0.729
H 0.556 1.741 -1.543
H -0.711 2.251 0.695
H -2.034 0.059 1.334
H -2.222 -1.297 -1.394
H -2.323 -2.108 0.163
H -3.573 -0.947 -0.302
H -1.950 1.156 -1.249

Saddle point (Å), 61 kcal/mol above the start
C 2.371 -1.470 -0.752
S 0.575 -1.638 -0.622
B 0.012 0.093 -0.144
C 0.673 0.765 1.203
C 0.909 1.332 -0.446
O -0.087 1.537 2.067
C -1.573 0.284 -0.312
C -2.403 -0.779 0.398
O -1.924 0.334 -1.704
H 2.771 -2.453 -0.982
H 2.811 -1.141 0.190
H 2.658 -0.786 -1.549
H 1.419 0.125 1.667
H 1.920 1.259 -0.833
H 1.485 1.571 0.815
H 0.446 2.310 -0.535
H -1.009 1.308 1.929
H -1.877 1.269 0.063
H -2.167 -1.769 0.006
H -2.194 -0.799 1.471
H -3.467 -0.597 0.250
H -1.425 -0.362 -2.141

Product (Å), 3 kcal/mol from the start
C 2.199 -1.629 -0.594
S 0.394 -1.683 -0.442
B -0.129 0.018 -0.321
C 1.322 1.384 1.285
C 0.869 1.224 -0.170
O 0.230 1.533 2.188
C -1.694 0.270 -0.422
C -2.649 -0.827 0.004
O -1.866 0.595 -1.825
H 2.541 -2.653 -0.704
H 2.649 -1.196 0.295
H 2.488 -1.057 -1.470
H 1.947 0.541 1.588
H 1.764 1.105 -0.786
H 1.916 2.289 1.395
H 0.376 2.145 -0.482
H -0.127 0.663 2.379
H -1.950 1.194 0.097
H -2.423 -1.769 -0.497
H -2.580 -1.000 1.080
H -3.674 -0.548 -0.235
H -1.681 -0.205 -2.326

Bond lengths, start to saddle to product (Å; atoms in order): B3–C4 1.58, 1.64, 2.56; C5–H15 1.09, 1.41, 2.16; B3–C5 2.57, 1.56, 1.57; C4–H15 2.16, 1.21, 1.09


C[C@@]1(S)COC2=C[C@@H]21 → C[C@@]1([S-])C[O+]=C2C[C@@H]21 ([1,4] hydrogen shift)

Start (Å)
C -0.830 0.316 -1.634
C -0.133 -0.192 -0.384
S -0.270 -2.009 -0.384
C 1.353 0.261 -0.339
O 1.759 0.364 1.073
C 0.568 0.409 1.696
C -0.406 -0.238 2.272
C -0.652 0.464 0.915
H -0.337 -0.036 -2.539
H -0.822 1.407 -1.638
H -1.866 -0.019 -1.652
H 0.430 -2.206 0.741
H 2.032 -0.445 -0.806
H 1.458 1.254 -0.782
H -0.716 -1.056 2.895
H -1.287 1.338 0.820

Saddle point (Å), 16 kcal/mol above the start
C -0.841 0.340 -1.653
C -0.070 -0.194 -0.464
S -0.172 -1.991 -0.299
C 1.402 0.274 -0.431
O 1.809 0.235 0.986
C 0.656 0.312 1.652
C -0.257 -0.629 2.068
C -0.550 0.384 0.893
H -0.400 0.012 -2.593
H -0.842 1.432 -1.639
H -1.869 -0.014 -1.618
H -0.011 -1.709 1.253
H 2.078 -0.396 -0.956
H 1.509 1.302 -0.783
H -0.870 -0.917 2.902
H -1.290 1.170 0.937

Product (Å), 0 kcal/mol from the start
C -0.797 0.534 -1.712
C -0.071 -0.177 -0.585
S -0.387 -1.933 -0.480
C 1.410 0.220 -0.469
O 1.718 0.165 0.948
C 0.562 0.363 1.618
C -0.111 -0.769 2.149
C -0.579 0.211 0.788
H -0.363 0.249 -2.669
H -0.721 1.619 -1.604
H -1.846 0.244 -1.721
H 0.329 -1.745 1.982
H 2.077 -0.476 -0.967
H 1.576 1.241 -0.826
H -0.922 -0.670 2.853
H -1.592 0.536 0.950

Changing bonds at start, saddle and product (Å; atoms numbered as listed): S3–H12 1.34, 1.59, 2.57; C7–H12 2.63, 1.38, 1.08